Partners for CSC(=O)Cc1ccc(Cl)cc1: lowest computed barriers found (gas phase, electronic energies; relative to separate molecules; ±4 kJ/mol)

| partner | products | barrier (kJ/mol) | reaction energy (kJ/mol) |
|---|---|---|---|
| hydrogen bromide | CSC(O)(Br)Cc1ccc(Cl)cc1 | 75 | 1 |
| phosphaethene | CPO/C(=C\c1ccc(Cl)cc1)SC | 100 | -76 |
| hydrogen fluoride | CSC(O)(F)Cc1ccc(Cl)cc1 | 149 | 4 |
| hydrogen sulfide | CSC(O)(S)Cc1ccc(Cl)cc1 | 160 | 3 |
| furan | CSC(=O)CC1=C[C@H]2C(Cl)=C[C@@H]1[C@@H]1OC=C[C@@H]12 | 161 | 50 |
| acetic acid | CSC(O)(Cc1ccc(Cl)cc1)OC(C)=O | 163 | 7 |